Calculated barriers (gas phase, electronic energies; closed-shell steps only; from a machine-learned potential, ±0.6 kcal/mol)

product, barrier (kcal/mol)

**CN(/C=C/C(=O)O)CS**
C/[N+](=C/CC(=O)O)C[S-]	27.2  ([1,5] hydrogen shift)
C[NH+](/C=C/C(=O)O)C[S-]	40.6  ([1,3] hydrogen shift)
C=CN(C)CS.O=C=O	60.0  (loss of carbon dioxide)
CN(C=C=C(O)O)CS	71.3  ([1,3] hydrogen shift)

**CN(/C=C/CF)CCF**
C/N=C\CCF.C=CF	66.2